Calculated start, saddle point and product (electronic energies, gas phase; ±0.5 kcal/mol)

C#CCC(=C)C(=C)O → C#CCC1=C(O)CC1 (ring closure (ring of 4))

Start (Å)
C 3.20 1.07 -0.66
C 2.20 0.79 -0.06
C 0.98 0.45 0.67
C -0.18 0.02 -0.21
C -0.13 0.01 -1.55
C -1.39 -0.39 0.51
C -2.19 -1.40 0.15
O -1.60 0.37 1.63
H 4.09 1.31 -1.18
H 1.19 -0.35 1.38
H 0.66 1.30 1.27
H -1.00 -0.25 -2.13
H 0.78 0.28 -2.07
H -3.08 -1.65 0.71
H -1.95 -2.00 -0.71
H -2.36 0.02 2.10

Saddle point (Å), 43.4 kcal/mol above the start
C 3.07 0.95 -0.95
C 2.15 0.88 -0.17
C 1.02 0.80 0.75
C -0.19 0.16 0.12
C -0.44 -0.08 -1.27
C -1.27 -0.41 0.73
C -1.86 -1.31 -0.20
O -1.75 -0.10 1.97
H 3.89 1.02 -1.62
H 1.31 0.25 1.64
H 0.77 1.81 1.07
H -1.31 0.36 -1.73
H 0.36 -0.35 -1.95
H -2.94 -1.43 -0.25
H -1.28 -2.15 -0.55
H -2.31 -0.81 2.27

Product (Å), 7.0 kcal/mol from the start
C 3.11 0.83 -0.69
C 2.08 1.02 -0.10
C 0.81 1.23 0.60
C -0.22 0.23 0.19
C -0.76 -0.17 -1.16
C -1.01 -0.64 0.83
C -1.68 -1.18 -0.40
O -1.16 -0.94 2.14
H 4.02 0.67 -1.21
H 0.97 1.16 1.68
H 0.46 2.24 0.39
H -1.31 0.60 -1.71
H -0.04 -0.64 -1.83
H -2.75 -0.98 -0.48
H -1.48 -2.23 -0.62
H -1.82 -1.62 2.23

Bond lengths, start to saddle to product (Å; atoms in order): C5–C7 3.02, 2.16, 1.56


C/C(O)=C(/C)SC(F)[SiH3] → C=C(O)[C-](C)/[S+]=C/[SiH3].F (loss of hydrogen fluoride)

Start (Å)
C -0.15 0.87 2.35
C -1.08 0.90 1.19
O -2.01 1.92 1.22
C -1.11 0.07 0.13
C -2.09 0.21 -1.00
S 0.05 -1.26 0.03
C 1.38 -0.49 -0.90
F 2.16 0.34 -0.07
Si 2.49 -1.83 -1.65
H 0.46 1.77 2.35
H -0.72 0.84 3.28
H 0.51 0.01 2.31
H -1.89 2.41 2.03
H -1.56 0.35 -1.94
H -2.75 1.05 -0.84
H -2.68 -0.70 -1.09
H 0.95 0.15 -1.66
H 1.77 -2.46 -2.77
H 3.73 -1.20 -2.13
H 2.79 -2.84 -0.61

Saddle point (Å), 53.7 kcal/mol above the start
C 0.24 1.40 1.15
C -1.06 0.94 0.73
O -2.14 1.31 1.46
C -1.37 0.07 -0.31
C -2.79 -0.28 -0.69
S -0.23 -0.99 -1.00
C 1.29 -0.42 -0.98
F 1.92 -0.49 1.32
Si 2.77 -1.59 -1.01
H 0.76 1.99 0.40
H 0.19 1.95 2.09
H 1.09 0.37 1.32
H -1.84 1.96 2.10
H -2.98 -0.04 -1.74
H -3.48 0.28 -0.08
H -2.99 -1.34 -0.54
H 1.46 0.62 -0.78
H 2.95 -2.01 -2.41
H 3.95 -0.83 -0.59
H 2.51 -2.78 -0.20

Product (Å), 29.4 kcal/mol from the start
C 0.13 1.88 0.77
C -1.00 1.19 0.49
O -2.19 1.49 1.09
C -1.16 0.10 -0.44
C -2.54 -0.24 -0.94
S 0.01 -0.91 -1.02
C 1.55 -0.74 -0.47
F 0.70 -0.02 3.05
Si 2.78 -1.96 -1.11
H 1.03 1.72 0.20
H 0.11 2.71 1.46
H 0.46 0.49 2.30
H -2.06 2.27 1.65
H -3.01 0.64 -1.39
H -3.18 -0.56 -0.12
H -2.50 -1.03 -1.68
H 1.80 -0.02 0.29
H 2.11 -2.79 -2.12
H 3.93 -1.27 -1.72
H 3.29 -2.82 -0.02

Bond lengths, start to saddle to product (Å; atoms in order): C1–H12 1.08, 1.35, 2.10; C7–F8 1.41, 2.38, 3.69; F8–H12 2.92, 1.20, 0.93